Calculated reactions, lowest barriers found (electronic energies, gas phase; reactants and products apart; closed-shell steps only)

Reactant: CC1=CCSC(=O)NC1
Product: CC1=CCSC(O)=NC1
Barrier: 41.3 ± 0.6 kcal/mol
Reaction energy: 10.8 ± 0.6 kcal/mol

Reactant: CC1=CCSC(=O)NC1
Product: C=CC1(C)CNC(=S)O1
Barrier: 42.2 ± 0.6 kcal/mol
Reaction energy: 6.4 ± 0.6 kcal/mol

Reactant: CC1=CCSC(=O)NC1
Product: C/C(=C/CS)CN=C=O
Barrier: 58.5 ± 0.7 kcal/mol
Reaction energy: 10.4 ± 0.6 kcal/mol

Reactant: CC1=CCSC(=O)NC1
Product: C/C(=C/N=C=O)CCS
Barrier: 77.7 ± 0.6 kcal/mol
Reaction energy: 5.1 ± 0.6 kcal/mol

Reactant: CC1=CCSC(=O)NC1
Product: C/C(=C/C=S)CNC=O
Barrier: 78.8 ± 0.7 kcal/mol
Reaction energy: 12.2 ± 0.6 kcal/mol


Reactant: C[C@@H]1[C@H](O)CS[C@H]1CO
Product: CC1[C@H](O)CSC[C@H]1O
Barrier: 70.9 ± 0.6 kcal/mol
Reaction energy: -3.1 ± 0.6 kcal/mol

Reactant: C[C@@H]1[C@H](O)CS[C@H]1CO
Product: C[C@@H]1C=CS[C@H]1CO.O
Barrier: 73.1 ± 0.6 kcal/mol
Reaction energy: 12.8 ± 0.6 kcal/mol

Reactant: C[C@@H]1[C@H](O)CS[C@H]1CO
Product: C=C1SC[C@@H](O)[C@H]1C.O
Barrier: 73.8 ± 0.6 kcal/mol
Reaction energy: 9.4 ± 0.6 kcal/mol

Reactant: C[C@@H]1[C@H](O)CS[C@H]1CO
Product: C/C(=C\CO)C(O)CS
Barrier: 79.2 ± 2.1 kcal/mol
Reaction energy: 22.0 ± 0.6 kcal/mol

Reactant: C[C@@H]1[C@H](O)CS[C@H]1CO
Product: CS[C@@H](CO)[C@H](C)C=O
Barrier: 91.5 ± 0.6 kcal/mol
Reaction energy: 11.6 ± 0.6 kcal/mol

Reactant: C[C@@H]1[C@H](O)CS[C@H]1CO
Product: CCC(CO)SCC=O
Barrier: 92.2 ± 0.6 kcal/mol
Reaction energy: 12.9 ± 0.6 kcal/mol


Reactant: BOCC(C)(C)N
Product: CC(C)(N)C1BO1.[H][H]
Barrier: 64.4 ± 0.5 kcal/mol
Reaction energy: 42.4 ± 0.5 kcal/mol

Reactant: BOCC(C)(C)N
Product: BOCC(=C)C.N
Barrier: 71.5 ± 0.5 kcal/mol
Reaction energy: 18.5 ± 0.5 kcal/mol

Reactant: BOCC(C)(C)N
Product: BO[CH-]C(C)(C)[NH3+]
Barrier: 73.6 ± 0.5 kcal/mol
Reaction energy: 72.0 ± 0.5 kcal/mol

Reactant: BOCC(C)(C)N
Product: BOC(C)(N)CC
Barrier: 74.2 ± 0.5 kcal/mol
Reaction energy: -5.3 ± 0.5 kcal/mol

Reactant: BOCC(C)(C)N
Product: BOC.CC(C)=N
Barrier: 102.6 ± 0.5 kcal/mol
Reaction energy: 19.4 ± 0.5 kcal/mol


Reactant: BC/C=C/F.CC(C)(O)N=O
Product: BCCC(F)OC(C)(C)N=O
Barrier: 52.7 ± 0.8 kcal/mol
Reaction energy: -21.2 ± 0.8 kcal/mol

Reactant: BC/C=C/F.CC(C)(O)N=O
Product: BCC(CF)OC(C)(C)N=O
Barrier: 61.0 ± 0.8 kcal/mol
Reaction energy: -10.2 ± 0.8 kcal/mol


Reactant: NP1CCCC1.PCC1=CC1
Product: C/C=C(/CP)NP1CCCC1
Barrier: 73.4 ± 0.9 kcal/mol
Reaction energy: -53.9 ± 0.8 kcal/mol

Reactant: NP1CCCC1.PCC1=CC1
Product: NP1CCCC[C@@]2(CP)C[C@@H]12
Barrier: 73.6 ± 1.0 kcal/mol
Reaction energy: -47.7 ± 0.8 kcal/mol


Reactant: SN1CCOC1
Product: C=[N+]([S-])CCO
Barrier: 36.7 ± 0.4 kcal/mol
Reaction energy: 6.3 ± 0.4 kcal/mol

Reactant: SN1CCOC1
Product: C=[N+]([S-])COC
Barrier: 67.4 ± 0.4 kcal/mol
Reaction energy: 17.9 ± 0.4 kcal/mol

Reactant: SN1CCOC1
Product: C=NCCOS
Barrier: 71.1 ± 0.5 kcal/mol
Reaction energy: 15.6 ± 0.4 kcal/mol

Reactant: SN1CCOC1
Product: C=CN(S)CO
Barrier: 84.8 ± 0.4 kcal/mol
Reaction energy: 2.6 ± 0.4 kcal/mol


Reactant: CCCC(=O)F.CSC1=N[SiH2]1
Product: CCCC=O.CSC1=N[SiH]1F
Barrier: 27.8 ± 0.8 kcal/mol
Reaction energy: -31.1 ± 0.8 kcal/mol

Reactant: CCCC(=O)F.CSC1=N[SiH2]1
Product: CCC[C@@H](F)O[Si@@H]1N=C1SC
Barrier: 29.5 ± 0.8 kcal/mol
Reaction energy: -32.9 ± 0.8 kcal/mol

Reactant: CCCC(=O)F.CSC1=N[SiH2]1
Product: CCC[C@@H](F)O[Si@H]1N=C1SC
Barrier: 30.4 ± 0.8 kcal/mol
Reaction energy: -34.0 ± 0.8 kcal/mol

Reactant: CCCC(=O)F.CSC1=N[SiH2]1
Product: CCCC(O)(F)N1[SiH]=C1SC
Barrier: 40.2 ± 0.8 kcal/mol
Reaction energy: 10.2 ± 0.8 kcal/mol


Reactant: C[C@@]1(N)CC[C@H](Cl)C1=O
Product: CC1(N)CC=CC1=O.Cl
Barrier: 64.4 ± 0.6 kcal/mol
Reaction energy: 11.6 ± 0.6 kcal/mol

Reactant: C[C@@]1(N)CC[C@H](Cl)C1=O
Product: CC1=CCC(Cl)C1=O.N
Barrier: 72.1 ± 0.7 kcal/mol
Reaction energy: 10.4 ± 0.6 kcal/mol

Reactant: C[C@@]1(N)CC[C@H](Cl)C1=O
Product: C=C(N)CCC(Cl)C=O
Barrier: 79.6 ± 0.7 kcal/mol
Reaction energy: 18.4 ± 0.6 kcal/mol

Reactant: C[C@@]1(N)CC[C@H](Cl)C1=O
Product: C[C@@]1(N)CC[C@@H]1Cl.[C-]#[O+]
Barrier: 85.1 ± 2.1 kcal/mol
Reaction energy: 21.7 ± 0.6 kcal/mol

Reactant: C[C@@]1(N)CC[C@H](Cl)C1=O
Product: CC(=N)CCC(Cl)C=O
Barrier: 99.8 ± 0.6 kcal/mol
Reaction energy: 13.9 ± 0.7 kcal/mol

Reactant: C[C@@]1(N)CC[C@H](Cl)C1=O
Product: CCC(Cl)C(=O)C(C)=N
Barrier: 103.5 ± 0.6 kcal/mol
Reaction energy: 10.1 ± 0.7 kcal/mol